Calculated relative energies of isomers, kJ/mol (electronic energies, gas phase; best shapes found; from a machine-learned potential)

S=C1[SiH2]SC1=S < S=C1SC12[SiH2]S2 < [SiH2]1S[C@@]23S[C@]12S3 < S=C(C#[S+])[SiH2][S-] < S=C1[S+]2[SiH-]C12S
0, 71 ± 2, 136 ± 2, 142 ± 9, 155 ± 2

OCC(=S)CCCS < OC[C@H](S)[C@H]1CCS1 < OC/C(S)=C/CCS
0, 7 ± 2, 12 ± 2

C=C[C@H]1C[C@@H](C)[C@H](O)/C1=C/C < C=C(C)C(O)C(/C=C/C)=C/C < C=C/C=C(/CC)C(O)C(=C)C
0, 55 ± 2, 59 ± 2

N#C/C(=C\CO)CC=O < O=CCN=C=C=CCO < C1=CCOC=1NC1CO1 < OCC=C=C=NC1CO1
0, 193 ± 3, 262 ± 3, 266 ± 3

NC1=CC(P)C=C1 < C=CC(N)C#CP < C[C@H]1C(=C=P)[C@H]1N < C=C/C(N)=C/C#[PH2]
0, 156 ± 2, 191 ± 2, 240 ± 2

CCC1=C(C)CC(N)C1=S < CCC1=C([S-])C(=[NH2+])CC1C < CCC1=C(S)C(N)C=C1C < C[C@H]1C[C@@H](N)C(=S)C12CC2 < CCC(C(=S)C=N)=C(C)C
0, 17 ± 3, 38 ± 3, 61 ± 3, 107 ± 3